Partners for CSC(=O)Cc1ccc(Cl)cc1: lowest calculated barriers found (electronic energies, gas phase; reactants and products apart; ±4 kJ/mol)

ethanol: CCOC(=O)Cc1ccc(Cl)cc1.CS, barrier 155 kJ/mol, ΔE -19 kJ/mol
diazomethane: CSC(=O)CC1=CC=C(Cl)[C@H]2N=NC[C@@H]12, barrier 103 kJ/mol, ΔE -20 kJ/mol
ozone: CSC(=O)C[C@]12C=CC(Cl)=C[C@H]1OOO2, barrier 54 kJ/mol, ΔE -99 kJ/mol
water: CS.O=C(O)Cc1ccc(Cl)cc1, barrier 173 kJ/mol, ΔE -2 kJ/mol